Easiest reactions found, calculated (gas phase, no zero-point energy)

reaction, barrier, reaction energy (kJ/mol)
CS(=O)(=O)C(=S)CS>>CS(=O)(=O)C1(S)CS1  151 ± 2  -13 ± 2
CS(=O)(=O)C(=S)CS>>CS(=O)(O)=C([S-])C=[SH+]  198 ± 2  123 ± 2
CS(=O)(=O)C(=S)CS>>CS(=O)(O)=C1CSS1  235 ± 9  176 ± 2
CS(=O)(=O)C(=S)CS>>C=S(=O)(O)C(=S)CS  269 ± 2  195 ± 2